[1,3] shift of a group, calculated barrier and reaction energy (gas phase, no zero-point energy; closed-shell steps only; from a machine-learned potential, ±0.5 kcal/mol)

(barrier, reaction energy; kcal/mol)
C=C(N)C1OC=C1Br | NC1=COC=C(Br)C1 | 65.3 | -29.6
ON/C=C/F | N=CC(O)F | 42.7 | -48.8
CC1=C(N)SCO1 | CC1(C(N)=S)CO1 | 53.6 | -0.6
CCO/C(=N\C)NC | CCOC(=N)N(C)C | 75.8 | -5.0
CC=C=C(C)O[SiH3] | CC#CC(C)O[SiH3] | 68.1 | 1.7